Lowest calculated barriers found (electronic energies, gas phase; products apart, ions in contact)

{"reactant": "O=C(CO)OSOCS", "reactions_ev": [{"product": "C=S.O=C(CO)OSO", "barrier": 2.03, "reaction_energy": 0.86, "error": 0.03}, {"product": "O=C(CO)SCOSO", "barrier": 2.45, "reaction_energy": 0.08, "error": 0.03}, {"product": "C=[OH+].O=C=O.[S-]OCS", "barrier": 2.48, "reaction_energy": 1.94, "error": 0.09}, {"product": "O/C=C(/O)OSOCS", "barrier": 3.44, "reaction_energy": 1.1, "error": 0.03, "type": "[1,3] hydrogen shift"}]}